Calculated relative energies of isomers, kcal/mol (electronic energies, gas phase; best shapes found)

| isomer | energy |
|---|---|
| CCCC(C)=C=NCBr | 0.0 |
| C[C@H]1C[C@@]1(C)/C=N\CBr | 3.0 ± 0.6 |
| CCCC(C)C#[N+][CH-]Br | 24.0 ± 0.6 |

---

| isomer | energy |
|---|---|
| C=C1C(=O)[C@H](C)[C@H]1Cl | 0.0 |
| C#CC(=O)C(C)CCl | 14.1 ± 0.6 |
| C#CC(=O)C(Cl)CC | 15.8 ± 0.6 |
| C#C/C(O)=C(/C)CCl | 18.8 ± 0.6 |

---

| isomer | energy |
|---|---|
| NC1=CN=CC1=O | 0.0 |
| N=C1C=NC=C1O | 5.1 ± 2.1 |
| NC1=CN=C=C1O | 69.9 ± 2.1 |

---

| isomer | energy |
|---|---|
| C[C@H]1CCC[C@H](F)C1=O | 0.0 |
| CC1=C(O)C(F)CCC1 | 6.2 ± 0.6 |
| CC(=C=O)CCCCF | 26.7 ± 0.6 |

---

| isomer | energy |
|---|---|
| C/C(CCC#N)=N/C(=O)Cl | 0.0 |
| CC1=NC(Cl)=C(N=O)CC1 | 57.3 ± 2.1 |
| CC1=NC2(Cl)ON=C2CC1 | 62.8 ± 0.7 |
| C=C1CCC2=NOC2(Cl)N1 | 65.1 ± 0.7 |
| C[C@]12CC[C@@]1(N=O)C(Cl)=N2 | 89.8 ± 0.7 |

---

| isomer | energy |
|---|---|
| C=C1SCC(=N)C1(C)NC | 0.0 |
| CNC1(C)C(=[NH2+])CC=C1[S-] | 18.5 ± 0.7 |
| C=C(N)C(C)(C=C=S)NC | 20.2 ± 0.7 |
| C=C(N)C(C)(NC)C1=CS1 | 48.4 ± 0.7 |
| C=C([NH-])C(C)(NC)C1=[S+]C1 | 75.2 ± 2.1 |